[R]N(C(=O)O)c1cccs1 (loss of carbon dioxide): calculated barriers against R (gas phase, no zero-point energy; products apart; closed-shell steps only; lowest routes found; ±0.9 kcal/mol)

R = 4-chlorophenyl: O=C(O)N(c1ccc(Cl)cc1)c1cccs1 → Clc1ccc(Nc2cccs2)cc1.O=C=O

barrier, reaction energy (kcal/mol)
trifluoromethoxy: 41.4, -7.1
cyclobutyl: 41.9, 1.6
4-chlorophenyl: 43.2, -2.8
acetamido: 44.0, -2.5
carboxymethyl: 46.2, 1.1